Isomers by computed energy, kcal/mol (gas phase, electronic energies; best shapes found; ±0.6 kcal/mol)

COCNC(F)CC(C)=O  0.0
COCNC(F)/C=C(/C)O  6.5
C=C(O)CC(F)NCOC  11.0

---

C=C/C=C1/OCC(=S)O1  0.0
C=C/C=C1/OC=C(S)O1  14.8
SC1=COC2(C=CC2)O1  25.4
C=C/C=C(\O)OC=C=S  30.1
C=C=C[C@]12O[C@@H](S)[C@H]1O2  56.6

---

C[C@@H]1C[C@]2(C)C[C@H](C)[C@]2(N)C1  0.0
C/C=C/[C@H](C)C[C@H](C)C(C)=N  8.6
C=C(N)C(C)C/C(C)=C\CC  11.8
C/C=C/[C@]1(C)C[C@H](C)[C@@]1(C)N  14.7

---

C[C@H]1OP2C[C@@H]1CO2  0.0
C[C@H]1OP2C[C@H]1CO2  0.7
C1CC2COP(C2)O1  0.8
C=CC(C)COP=O  8.5
C=CC1COP(O)C1  9.1
C=CC(CO)CP=O  37.4

---

C/C=C(/C=P/C)CF  0.0
C=C/C(=C\PC)CF  2.7
C=CC(/C=P/C)CF  6.1
CPC1CC=C1CF  11.8

---

CC/C(C)=C1/CC(CCN)=N1  0.0
C=C(CCN)N=C=C(C)CC  7.1
C/C=C(/C)[C]/N=C(\C)CCN  22.8

---

COCN(S)C(=N)F  0.0
COCNNC(F)=S  7.5
COCN(N)C(F)=S  8.0
COCN1NC1(F)S  34.1
COC/[N+]([NH-])=C(\F)S  44.8

---

C=C1CCC1NBC  0.0
C=C1CCC=[N+]1[BH2-]C  11.2
C#CCCC1[NH2+][BH-]1C  37.0
C#CCC/C=[NH+]/[BH2-]C  43.7
C=C=C[NH+]([BH2-]C)C=C  58.1

---

COC(C)C(=S)Br  0.0
COCCC(=S)Br  2.6
CO/C(C)=C(/S)Br  4.8
C=C(Br)C(S)OC  6.7
CO[C@H]1C[C@@]1(S)Br  15.8

---

C[C@]1(O)N=CC=C[C@@H]1N  0.0
CC1(O)C=CC=CN1N  15.9
CC(=O)/C=C\C/C=N/N  23.9
C/C(O)=C/C=C\C=N\N  26.1
C\C(O)=C/C=C\C=N\N  26.8
C[C@]12O[C@H]1C=CCN2N  38.9